Computed reactions, easiest found (gas phase, electronic energies; relative to separate molecules; machine-learned potential, ±2 kcal/mol)

From COCCN=S.SC1=NCNO1

| product | barrier (kcal/mol) | reaction energy (kcal/mol) |
|---|---|---|
| COCCNSN1CNOC1=S | -2 | -39 |
| COC/C=N/SN1CNOC1S | 23 | -20 |